Computed reactions and their energies (gas phase, no zero-point energy; reactants and products apart; closed-shell steps only)

Reactant: O=C=C(S)C=O.OCC(=S)C1=NOO1
Product: O=CC(S)C(=O)S/C(=C\O)C1=NOO1
Reaction energy: -31.7 ± 1.0 kcal/mol

Reactant: FCC1(P)CS1.NCC(F)C=O
Product: NC[C@@H](F)[C@H](O)P[C@@]1(CF)CS1
Reaction energy: -15.4 ± 0.8 kcal/mol

Reactant: CC(=C=O)OC(C)CC(S)S
Product: C[C@@H]1C[C@H](S)SC(=O)[C@@H](C)O1
Reaction energy: -33.9 ± 0.8 kcal/mol

Reactant: CC(=C=O)OC(C)CC(S)S
Product: CC(=C=O)OC(C)CC=S.S
Reaction energy: +17.1 ± 0.8 kcal/mol

Reactant: CC(=C=O)OC(C)CC(S)S
Product: C[C@@H]1O[C@](C)(C=O)[C@H]1C(S)S
Reaction energy: -13.3 ± 0.8 kcal/mol

Reactant: CC(=C=O)OC(C)CC(S)S
Product: C=CCC(S)S.CC(O)=C=O
Reaction energy: +18.6 ± 0.8 kcal/mol

Reactant: CC(=C=O)OC(C)CC(S)S
Product: CC#CO.CC(=O)CC(S)S
Reaction energy: +21.5 ± 0.8 kcal/mol

Reactant: CC(=C=O)OC(C)CC(S)S
Product: C/C=C/C(S)S.CC(O)=C=O
Reaction energy: +16.4 ± 0.8 kcal/mol

Reactant: CC(=C=O)OC(C)CC(S)S
Product: CC(=C=O)OC(C)C.S=CS
Reaction energy: +14.1 ± 0.8 kcal/mol

Reactant: C=CC(CC)(CF)C(C)=O
Product: C/C=C(/CF)C(C)=O.C=C
Reaction energy: +23.8 ± 0.7 kcal/mol

Reactant: C=CC(CC)(CF)C(C)=O
Product: C=C.C=C/C(CF)=C(\C)O
Reaction energy: +31.5 ± 0.7 kcal/mol

Reactant: C=CC(CC)(CF)C(C)=O
Product: CC[C@@]1(CF)C(=O)C[C@H]1C
Reaction energy: -0.6 ± 0.7 kcal/mol

Reactant: C=CC(CC)(CF)C(C)=O
Product: C=CC(CC)(CF)C(=C)O
Reaction energy: +12.2 ± 0.7 kcal/mol

Reactant: C=CC(CC)(CF)C(C)=O
Product: C=CC(F)(CCC)C(C)=O
Reaction energy: -3.7 ± 0.7 kcal/mol

Reactant: CC1CC(=O)NS1
Product: CC1CC(O)=NS1
Reaction energy: +4.3 ± 0.5 kcal/mol

Reactant: CC1CC(=O)NS1
Product: CC1C=C(O)NS1
Reaction energy: +22.7 ± 0.5 kcal/mol

Reactant: CC1CC(=O)NS1
Product: C=CSNC(=C)O
Reaction energy: +37.0 ± 0.5 kcal/mol

Reactant: CC1CC(=O)NS1
Product: O=C1CCCSN1
Reaction energy: -0.6 ± 0.5 kcal/mol

Reactant: COC1=C(CF)C(C)(C)C1C
Product: C/C=C(/OC)C(CF)=C(C)C
Reaction energy: -3.4 ± 0.8 kcal/mol

Reactant: C[C@@]12CC[C@@H](N1)SN2
Product: CC1(NS)CCC=N1
Reaction energy: +5.9 ± 0.6 kcal/mol

Reactant: C[C@@]12CC[C@@H](N1)SN2
Product: CC1(NS)CC=CN1
Reaction energy: +12.9 ± 0.6 kcal/mol

Reactant: C[C@@]12CC[C@@H](N1)SN2
Product: CC1=NC(SN)CC1
Reaction energy: +0.5 ± 0.6 kcal/mol

Reactant: C[C@@]12CC[C@@H](N1)SN2
Product: CC1=CCC(SN)N1
Reaction energy: +6.6 ± 0.6 kcal/mol

Reactant: C[C@@]12CC[C@@H](N1)SN2
Product: CC1=NSC(N)CC1
Reaction energy: -1.1 ± 0.6 kcal/mol

Reactant: C[C@@]12CC[C@@H](N1)SN2
Product: CCC1NC(C)=NS1
Reaction energy: -4.7 ± 0.6 kcal/mol

Reactant: C[C@@]12CC[C@@H](N1)SN2
Product: CCC1N=C(C)NS1
Reaction energy: -0.2 ± 0.6 kcal/mol

Reactant: C[C@@]12CC[C@@H](N1)SN2
Product: CCC1(C)N=CSN1
Reaction energy: +2.1 ± 0.6 kcal/mol

Reactant: C1C2=C1P2.O=CC1NCS1
Product: O[C@@H]([C@H]1NCS1)[C@@]12C=C1P2
Reaction energy: -36.6 ± 0.7 kcal/mol

Reactant: CC1N=CC1=O.CP1C=NN1
Product: C[C@@H]1N=C[C@]1(O)[C@H]1N=NP1C
Reaction energy: -8.1 ± 0.8 kcal/mol

Reactant: OC1N=CCC1(Cl)Cl
Product: N=CCC(Cl)(Cl)C=O
Reaction energy: +9.5 ± 0.6 kcal/mol

Reactant: OC1N=CCC1(Cl)Cl
Product: Cl.OC1N=CC=C1Cl
Reaction energy: +15.5 ± 0.6 kcal/mol

Reactant: OC1N=CCC1(Cl)Cl
Product: Cl.OC1=C(Cl)CC=N1
Reaction energy: +9.6 ± 0.6 kcal/mol

Reactant: OC1N=CCC1(Cl)Cl
Product: ClC1(Cl)C=CN=C1.O
Reaction energy: +18.9 ± 0.6 kcal/mol

Reactant: OC1N=CCC1(Cl)Cl
Product: O[C@@]1(Cl)CC=N[C@@H]1Cl
Reaction energy: -1.1 ± 0.6 kcal/mol

Reactant: OC1N=CCC1(Cl)Cl
Product: O[C@@H]1N=C[C@H](Cl)[C@@H]1Cl
Reaction energy: +0.6 ± 0.6 kcal/mol

Reactant: OC1N=CCC1(Cl)Cl
Product: O=C/N=C\CC(Cl)Cl
Reaction energy: +5.8 ± 0.6 kcal/mol

Reactant: C=CC1=C(C(C)N)C1
Product: C/C=C1/C/C1=C(/C)N
Reaction energy: -9.7 ± 0.6 kcal/mol

Reactant: C=CC1=C(C(C)N)C1
Product: C/C=C1/C/C1=C(\C)N
Reaction energy: -9.5 ± 0.6 kcal/mol

Reactant: C=CC1=C(C(C)N)C1
Product: CC1[NH2+]CC=C2C[C-]21
Reaction energy: +45.1 ± 0.6 kcal/mol

Reactant: C=CC1=C(C(C)N)C1
Product: C=C[C@@]12C[C@@H]1[C@@]2(C)N
Reaction energy: -4.8 ± 0.6 kcal/mol

Reactant: C=CC1=C(C(C)N)C1
Product: C/C=C1/C[C@@]12N[C@@H]2C
Reaction energy: +7.3 ± 0.6 kcal/mol

Reactant: C=CC1=C(C(C)N)C1
Product: C/C=C1/C[C@@]12C[C@@H]2N
Reaction energy: +4.8 ± 0.6 kcal/mol

Reactant: C=CC1=C(C(C)N)C1
Product: CC/C=C1/C/C1=C\N
Reaction energy: -5.4 ± 0.6 kcal/mol

Reactant: C=CC1=C(C(C)N)C1
Product: C=CC1=C(C=C)C1.N
Reaction energy: +12.6 ± 0.6 kcal/mol

Reactant: C=CC1=C(C(C)N)C1
Product: C=C[C@@H]1C[C@@]12N[C@@H]2C
Reaction energy: -0.2 ± 0.6 kcal/mol

Reactant: CC/C=N/CC(C)C
Product: C=CC.C=NCCC
Reaction energy: +29.7 ± 0.6 kcal/mol

Reactant: CC/C=N/CC(C)C
Product: C/C=C/NCC(C)C
Reaction energy: +4.2 ± 0.6 kcal/mol

Reactant: CC/C=N/CC(C)C
Product: C=C(C)CNCCC
Reaction energy: +8.9 ± 0.6 kcal/mol